Loss of water, calculated (gas phase, no zero-point energy; products apart; closed-shell steps only)

(reaction energy; kJ/mol)
- C=C(N)C1(O)CC1(C)C → C=C(N)C1=CC1(C)C.O: +146 ± 3
- CC(=O)N(N)OO → CC(=O)[N+](=N)[O-].O: -164 ± 2
- NOCNO → N=CON.O: -137 ± 1
- CC(C)=C(O)NC(F)=S → CC(C)=C=NC(F)=S.O: +142 ± 3
- C=CCCC1(O)N=C1C → C=CC/C=C1N=C\1C.O: +112 ± 3
- C=C=C(O)/C=C(/N)O → C=C=C=CC(N)=O.O: +15 ± 2
- C[C@@]1(O)N=CCN[C@H](BN)O1 → CC1=NC=CNC(BN)O1.O: +12 ± 3
- COCC[C@@H]1C[C@@]1(C)O → COCCC1=C(C)C1.O: +140 ± 2
- C/N=C(\C)C(N)(O)CBr → C/N=C(\C)C(=N)CBr.O: +54 ± 3
- NC(O)/C(CF)=N\O → N=C/C(CF)=N\O.O: +52 ± 2
- C/C=N/C(=O)C(O)CC → C/C=C/C(=O)/N=C/C.O: +54 ± 3
- CC(C)(O)/C=C\F → C=C(C)/C=C\F.O: +47 ± 2
- C[C@@H]1CN[C@](C)(O)C1 → C=C1CC(C)CN1.O: +61 ± 2
- C[C@@H](O)[C@H](CO)NS → C/C=C(/CO)NS.O: +51 ± 2
- NC1=CC[C@@H](O)C[C@H]1N → NC1=CC=CCC1N.O: +41 ± 3